Substituent effects on [R]C=C with dimethylamine (addition), computed (electronic energies, gas phase; relative to separate molecules; lowest routes found; machine-learned potential)

R = methylthio: C=CSC.CNC → CSCCN(C)C

barrier, reaction energy (kcal/mol)
methylthio: 42.2 ± 0.5, -18.1 ± 0.5
H: 45.3 ± 0.4, -22.7 ± 0.3
phenyl: 42.9 ± 0.8, -18.6 ± 0.8
4-aminophenyl: 46.1 ± 0.8, -18.0 ± 0.8
ethyl: 50.5 ± 0.5, -20.3 ± 0.5
vinyl: 43.5 ± 0.5, -16.4 ± 0.5
2-hydroxyethyl: 46.2 ± 0.6, -22.2 ± 0.6